Easiest calculated reactions found for CC(=C=O)C(C)C, by partner (gas phase, electronic energies; relative to separate molecules; ±2 kJ/mol)

| partner | products | barrier (kJ/mol) | reaction energy (kJ/mol) |
|---|---|---|---|
| ozone | CC(C)C1(C)OOOC1=O | 11 | -320 |
| hydrogen bromide | CC(C)C(C)C(=O)Br | 34 | -130 |
| hydrazine | C/C(=C(\O)NN)C(C)C | 92 | -78 |
| hydrogen sulfide | CC(C)C(C)C(=O)S | 136 | -134 |
| hydrogen cyanide | CC(C)=C(C)C(=O)C=N | 149 | -56 |
| ethanol | CCOC(=O)C(C)C(C)C | 176 | -176 |
| phosphine | CC(C)C(C)(P)C=O | 188 | -100 |